Calculated reactions, lowest barriers found (gas phase, electronic energies; products apart; from a machine-learned potential)

# C/N=C(\F)C(S)=C=N

| product | barrier (eV) | reaction energy (eV) |
|---|---|---|
| CN/C(F)=C(\[S-])C#[NH+] | 0.58 ± 0.02 | +0.38 ± 0.02 |
| CN/C(F)=C(/S)C#N | 1.31 ± 0.02 | -0.81 ± 0.02 |
| CN=C=C([S-])C#[NH+].F | 1.65 ± 0.02 | +1.75 ± 0.03 |
| C/N=C(\F)C(=S)C#N.[H][H] | 2.59 ± 0.03 | +0.72 ± 0.02 |

# N#CCN1C=CNC=C1

| product | barrier (eV) | reaction energy (eV) |
|---|---|---|
| C=C=NC1C=NC=CN1 | 1.42 ± 0.03 | +0.62 ± 0.03 |
| N#CCC1C=NC=CN1 | 1.66 ± 0.09 | -0.61 ± 0.03 |
| N#CC[N+]1=CCN=C[CH-]1 | 3.30 ± 0.09 | +0.72 ± 0.03 |
| C#C.N#CC/N=C/C=N | 3.36 ± 0.03 | +2.05 ± 0.03 |

# C/C=C\C(Cl)(Br)B1CN1

| product | barrier (eV) | reaction energy (eV) |
|---|---|---|
| CNB1CC=CC1(Cl)Br | 1.37 ± 0.03 | -2.13 ± 0.03 |
| Br.C=C/C=C(/Cl)B1CN1 | 1.48 ± 0.03 | +0.39 ± 0.03 |
| CC(Br)/C=C(/Cl)B1CN1 | 1.64 ± 0.09 | -0.36 ± 0.03 |
| C/C=C\C(Cl)(Br)[BH-]1C=[NH+]1 | 2.47 ± 0.03 | +0.62 ± 0.03 |